Loss of propene, calculated barrier and reaction energy (electronic energies, gas phase; products apart; closed-shell steps only)

(barrier, reaction energy; eV)
C=CCC(O)(OC)PC>>C=CC.COC(=O)PC  1.71 ± 0.03  -0.22 ± 0.03
C=C(OCCC)C(N)Cl>>C=CC.CC(=O)C(N)Cl  2.10 ± 0.03  +0.20 ± 0.03
CC(C)SC(=S)C(C)O>>C=CC.CC(O)C(=S)S  2.12 ± 0.03  +1.23 ± 0.03
CCCNC(=O)C(=S)Br>>C=CC.N=C(O)C(=S)Br  2.73 ± 0.03  +1.46 ± 0.03
CC(C)C(Cl)C(=N)N>>C=CC.NC(N)=CCl  2.78 ± 0.02  +1.50 ± 0.02
C=CC(F)(Cl)C(C)C>>C/C=C(\F)Cl.C=CC  2.86 ± 0.02  +1.23 ± 0.02
C=C(C)O/C=C\C>>C=CC.C=CC=O  3.04 ± 0.01  +0.53 ± 0.01
C=CCC(=C)NCN>>C#CNCN.C=CC  3.47 ± 0.02  +1.85 ± 0.02
C=C(C)C(C)(O)C#CC>>C=CC.CC#CC(C)=O  3.83 ± 0.02  +0.51 ± 0.02
C=CC(C)(C)CC(C)C>>C=CC.C=CC(C)(C)C  4.00 ± 0.09  +0.94 ± 0.02
C=C(C)C(C)(N)CN>>C=CC.CC(=N)CN  4.32 ± 0.03  +0.72 ± 0.02